Loss of methanethiol, calculated (gas phase, no zero-point energy; products apart; closed-shell steps only; machine-learned potential)

barrier, reaction energy in kcal/mol
- CS[C@H]1C=N[C@@H](C)N1 → CC1N=CC=N1.CS: 45.4 ± 2.1, +11.5 ± 0.6
- C=CC(C)(CC)CCSC → C=CC(C)(C=C)CC.CS: 72.1 ± 0.8, +23.4 ± 0.7
- CSC1C=C(C#N)C1 → CS.N#CC1=CC=C1: 75.1 ± 2.1, +58.4 ± 0.6
- NC(C=C=CO)CS → CS.N=CC=C=CO: 100.2 ± 0.6, +18.7 ± 0.6